Lowest calculated barriers found (gas phase, no zero-point energy; reactants and products apart; closed-shell steps only; from a machine-learned potential)

# ClCC1(CCBr)CO1
→ ClC1(CCBr)COC1: barrier 249 ± 2 kJ/mol, ΔE 7 ± 2 kJ/mol
→ O=CC(CCl)CCBr: barrier 252 ± 9 kJ/mol, ΔE -80 ± 2 kJ/mol
→ Br.C=CC1(CCl)CO1: barrier 263 ± 2 kJ/mol, ΔE 91 ± 2 kJ/mol  (loss of hydrogen bromide)
→ OC/C(=C/CBr)CCl: barrier 268 ± 2 kJ/mol, ΔE -33 ± 2 kJ/mol
→ OC/C(=C\CBr)CCl: barrier 272 ± 2 kJ/mol, ΔE -33 ± 2 kJ/mol
→ OC/C(=C\Cl)CCBr: barrier 275 ± 2 kJ/mol, ΔE -34 ± 2 kJ/mol
# C=CCC(C)(O)ONS
→ C=CCC(C)(O)O.N=S: barrier 159 ± 3 kJ/mol, ΔE -22 ± 9 kJ/mol
→ C=CC.CC(=O)ONS: barrier 182 ± 3 kJ/mol, ΔE -1 ± 3 kJ/mol  (loss of propene)
→ C=CCC(C)=O.ONS: barrier 199 ± 3 kJ/mol, ΔE 53 ± 3 kJ/mol
→ C=CCC(=C)O.ONS: barrier 278 ± 3 kJ/mol, ΔE 99 ± 3 kJ/mol
# C=C(C)C1C[S+]1CN
→ C=C(C)C(C)SC=[NH2+]: barrier 198 ± 2 kJ/mol, ΔE -89 ± 2 kJ/mol
→ CC1(/C=[S+]\CN)CC1: barrier 216 ± 2 kJ/mol, ΔE -2 ± 2 kJ/mol
→ C=C(C)/C(C)=[S+]\CN: barrier 219 ± 2 kJ/mol, ΔE -21 ± 2 kJ/mol
→ CC(C)=C/C=[S+]/CN: barrier 255 ± 3 kJ/mol, ΔE -44 ± 2 kJ/mol
# [OH+]=C(COC(F)(F)F)O[B-](F)(F)F
→ OC(F)(COC(F)(F)F)OB(F)F: barrier 134 ± 4 kJ/mol, ΔE 74 ± 4 kJ/mol  ([1,3] shift of a group)
→ O=C(F)F.[OH+]=C(CF)O[B-](F)(F)F: barrier 348 ± 4 kJ/mol, ΔE 45 ± 4 kJ/mol
→ FB(F)F.O.O=C=COC(F)(F)F: barrier 389 ± 4 kJ/mol, ΔE 251 ± 4 kJ/mol
# CC1(O)CCS1
→ CC(=O)CCS: barrier 156 ± 2 kJ/mol, ΔE -36 ± 2 kJ/mol
→ C=C(O)CCS: barrier 199 ± 2 kJ/mol, ΔE 14 ± 2 kJ/mol
→ C=C(C)O.C=S: barrier 205 ± 2 kJ/mol, ΔE 125 ± 2 kJ/mol  (retro-[2+2] cycloaddition)
→ C=C1CCS1.O: barrier 293 ± 2 kJ/mol, ΔE 76 ± 2 kJ/mol  (loss of water)
→ CC1=CCS1.O: barrier 294 ± 2 kJ/mol, ΔE 73 ± 2 kJ/mol  (loss of water)
→ OC1CCSC1: barrier 302 ± 2 kJ/mol, ΔE -38 ± 2 kJ/mol
→ CCSC(C)=O: barrier 345 ± 2 kJ/mol, ΔE -64 ± 2 kJ/mol
# CN1C=C(S)OCC1
→ CN(C=C=S)CCO: barrier 183 ± 2 kJ/mol, ΔE 86 ± 2 kJ/mol
→ CN1CCOC(=S)C1: barrier 211 ± 2 kJ/mol, ΔE -22 ± 2 kJ/mol  ([1,3] hydrogen shift)
# C[Si](C)(Cl)CCN
→ C=C.C[Si](C)(N)Cl: barrier 222 ± 2 kJ/mol, ΔE 6 ± 2 kJ/mol  (loss of ethylene)
→ C=C[Si](C)(C)Cl.N: barrier 245 ± 2 kJ/mol, ΔE 64 ± 2 kJ/mol  (loss of ammonia)
→ C.C[Si]1(Cl)CCN1: barrier 306 ± 2 kJ/mol, ΔE 30 ± 2 kJ/mol  (loss of methane)
→ C[Si](C)=CCN.Cl: barrier 333 ± 2 kJ/mol, ΔE 333 ± 2 kJ/mol  (loss of hydrogen chloride)
→ C=[Si](C)CCN.Cl: barrier 333 ± 2 kJ/mol, ΔE 339 ± 2 kJ/mol  (loss of hydrogen chloride)
→ C[Si](C)(Cl)CC=N.[H][H]: barrier 431 ± 2 kJ/mol, ΔE 114 ± 2 kJ/mol  (loss of hydrogen)
→ CC(N)[Si](C)(C)Cl: barrier 475 ± 2 kJ/mol, ΔE 6 ± 2 kJ/mol
# CC1(Cl)CC=NC(Cl)=C1F
→ CC1=C(F)C(Cl)=NC(Cl)C1: barrier 107 ± 3 kJ/mol, ΔE -19 ± 3 kJ/mol  ([1,5] shift of a group)
→ Cc1ccnc(Cl)c1F.Cl: barrier 138 ± 3 kJ/mol, ΔE -68 ± 3 kJ/mol  (loss of hydrogen chloride)
→ CC1=C(F)C(Cl)(Cl)N=CC1: barrier 168 ± 9 kJ/mol, ΔE 8 ± 3 kJ/mol  ([1,3] shift of a group)
→ C[C@]1(Cl)C=CN=C(Cl)[C@H]1F: barrier 173 ± 3 kJ/mol, ΔE -6 ± 3 kJ/mol  ([1,5] hydrogen shift)
→ C[C@]1(Cl)C=CN=C(Cl)[C@@H]1F: barrier 188 ± 3 kJ/mol, ΔE -8 ± 3 kJ/mol  ([1,5] hydrogen shift)
→ C=C/N=C(Cl)\C(F)=C(/C)Cl: barrier 229 ± 3 kJ/mol, ΔE 87 ± 3 kJ/mol  (ring opening)
→ CC1CC(Cl)=C(F)C(Cl)=N1: barrier 264 ± 3 kJ/mol, ΔE -5 ± 3 kJ/mol  ([1,5] shift of a group)
# CC1=CN(C)C(C)N1
→ C/C=[NH+]\[C-](C)/C=N/C: barrier 167 ± 2 kJ/mol, ΔE 110 ± 3 kJ/mol  (ring opening)
→ CC1=C[NH+](C)C(C)[N-]1: barrier 238 ± 2 kJ/mol, ΔE 120 ± 2 kJ/mol  (hydrogen shift)
→ C=CN/C(C)=C\NC: barrier 274 ± 2 kJ/mol, ΔE 48 ± 2 kJ/mol
→ C/C=N/C(C)/C=N/C: barrier 282 ± 2 kJ/mol, ΔE 23 ± 2 kJ/mol
→ C.Cc1cn(C)cn1: barrier 288 ± 2 kJ/mol, ΔE -56 ± 2 kJ/mol  (loss of methane)
→ C=CNC(C)/C=N/C: barrier 309 ± 2 kJ/mol, ΔE 36 ± 2 kJ/mol
# C=CCN(C)C#COCO
→ CN1[C][C@]2(OCO)C[C@@H]2C1: barrier 92 ± 3 kJ/mol, ΔE -80 ± 3 kJ/mol
→ C=CCN(C)C=C=O.C=O: barrier 101 ± 3 kJ/mol, ΔE -44 ± 3 kJ/mol  (loss of formaldehyde)
→ C=CCN(C)C#CO.C=O: barrier 209 ± 3 kJ/mol, ΔE 72 ± 3 kJ/mol  (loss of formaldehyde)
→ C=CC.C=NC#COCO: barrier 218 ± 3 kJ/mol, ΔE 58 ± 3 kJ/mol  (loss of propene)
→ C=C=C.CN=C=COCO: barrier 240 ± 3 kJ/mol, ΔE 64 ± 3 kJ/mol
# C=C=C=CCCl.ClC1=C2OCN2O1
→ C#C/C(=C\CCl)[C@]1(Cl)ON2CO[C@H]21: barrier 80 ± 4 kJ/mol, ΔE -311 ± 4 kJ/mol  (addition)
# CSn1cnccc1=O
→ C=S.Oc1ccncn1: barrier 164 ± 3 kJ/mol, ΔE 67 ± 3 kJ/mol
→ CSC1C=NC=NC1=O: barrier 253 ± 9 kJ/mol, ΔE 65 ± 3 kJ/mol  ([1,5] shift of a group)
→ C=S.O=c1cc[nH]cn1: barrier 292 ± 3 kJ/mol, ΔE 102 ± 3 kJ/mol
→ C=[S+]N1CN=CC=C1[O-]: barrier 323 ± 9 kJ/mol, ΔE 273 ± 3 kJ/mol  ([1,4] hydrogen shift)
→ C=S.O=c1ccnc[nH]1: barrier 343 ± 3 kJ/mol, ΔE 64 ± 3 kJ/mol